Loss of methane, calculated reaction energy (gas phase, no zero-point energy; products apart, ions in contact; closed-shell steps only; from a machine-learned potential)

(reaction energy; kJ/mol)
CCC#CC(C)(C)C(C)O | C.CCC#CC(C)(C)C=O | 54 ± 2
COC[C@H]1CC[C@@H](C(N)=O)CC1 | C.NC(=O)[C@H]1CC[C@@H](C=O)CC1 | -6 ± 4
CC(C)(C)[NH+]=C=NCC1CC1 | C.CC(C)=[N+]=C=NCC1CC1 | 61 ± 3
CO/C=C(/C)C(C)(O)Cl | C.CO/C=C(/C)C(=O)Cl | 27 ± 3
C=C[C@@H]([SiH3])[C@@](C)(O)C(F)F | C.C=CC([SiH3])C(=O)C(F)F | 63 ± 3
C[C@@]1(O)C[C@@H]1C(Cl)(CF)CF | C.O=C1CC1C(Cl)(CF)CF | 110 ± 3
CNC(C)(/N=C/[SiH](C)C)NC | C.C/N=C(\N=C\[SiH](C)C)NC | 17 ± 3
C=C=CCOCC(C)(C)N | C.C=C=CCOCC(C)=N | 62 ± 3
C[C@@H]1C=CC[C@@H]1O | C.OC1C=CC=C1 | 88 ± 1